Calculated reaction energies (gas phase, electronic energies; reactants and products apart; closed-shell steps only)

CN/C=C(\C)C[CH:2]([CH2:1]C)[Cl:3] → CN/C=C(\C)C/[CH:2]=[CH:1]/C.[ClH:3] (loss of hydrogen chloride): broken C1-H4, C2-Cl3; formed Cl3-H4; ΔE 19.7 ± 0.7 kcal/mol

CCC(Cl)C/[C:1](C)=C/[NH:2]C → CC[C@H](Cl)C[C@@H:1](C)/C=[N:2]/C ([1,3] hydrogen shift): broken N2-H3; formed C1-H3; ΔE -3.6 ± 0.7 kcal/mol

CN/[CH:5]=[C:4](\C)C[CH:2]([CH2:1]C)[Cl:3] → CN[C@@H:5]([Cl:3])[C@H:4](C)C/[CH:2]=[CH:1]/C (rearrangement): broken C1-H6, C2-Cl3; formed Cl3-C5, C4-H6; ΔE -1.0 ± 0.7 kcal/mol

CCOC/C(=C/C=[C:2]=N)[NH2:1] → CCOCC(/C=C\[CH:2]=N)=[NH:1] ([1,5] hydrogen shift): broken N1-H3; formed C2-H3; ΔE -3.8 ± 0.7 kcal/mol

CCOC/[C:1](N)=C/C=C=[NH:2] → CCOC[CH:1](N)/C=C\C#[N:2] ([1,5] hydrogen shift): broken N2-H3; formed C1-H3; ΔE -16.2 ± 0.7 kcal/mol

CCOC/C(N)=C/[CH:1]=[C:2]=[NH:3] → CCOC/C(N)=C/[CH:1]1[CH:2]=[N:3]1 (rearrangement): broken N3-H4; formed C1-N3, C2-H4; ΔE 21.1 ± 0.7 kcal/mol

CCOC/[C:1](=C/C=[C:3]=N)[NH2:2] → CCOC[CH:1]1C=C[C:3](=N)[NH:2]1 (rearrangement): broken N2-H4; formed C1-H4, N2-C3; ΔE -25.7 ± 0.7 kcal/mol

CN(C)[CH:3]=[CH2:2].CS[CH2:1][Si](C)(C)Cl → CS[C@H:1]([Si](C)(C)Cl)[C@H:3](N(C)C)[CH3:2] (addition): broken C1-H4; formed C1-C3, H4-C2; ΔE -18.6 ± 0.8 kcal/mol

CN(C)[CH:3]=[CH2:2].CSC[Si](C)(Cl)[CH3:1] → CSC[Si@](C)(Cl)[CH2:1][C@H:3](N(C)C)[CH3:2] (addition): broken C1-H4; formed C1-C3, H4-C2; ΔE -17.1 ± 0.8 kcal/mol

CN(C)[CH:3]=[CH2:2].C[Si](C)(Cl)CS[CH3:1] → CN(C)[CH:3]([CH2:1]SC[Si](C)(C)Cl)[CH3:2] (addition): broken C1-H4; formed C1-C3, H4-C2; ΔE -17.9 ± 0.8 kcal/mol

CSC[Si](C)(Cl)[CH3:1].C[N:3](C)C=[CH2:2] → CSC[Si](C)(Cl)[CH2:1][CH2:2][CH-][NH+:3](C)C (addition): broken C1-H4; formed C1-C2, H4-N3; ΔE 40.4 ± 0.8 kcal/mol

C=[CH:3][N:4](C)C.CSC[Si:1](C)(Cl)[CH3:2] → C=[CH:3][CH3:2].CSC[Si:1](C)(Cl)[N:4](C)C (exchange): broken Si1-C2, C3-N4; formed Si1-N4, C2-C3; ΔE -12.2 ± 0.8 kcal/mol

C[Si](C)(Cl)C[C:1]#[C:2]C.[ClH:3] → C[Si](C)(Cl)C/[C:1](=[CH:2]\C)[Cl:3] (addition): broken Cl3-H4; formed C1-Cl3, C2-H4; ΔE -27.5 ± 0.6 kcal/mol

CC#CC[Si:1](C)(Cl)[CH3:2].[ClH:3] → CC#CC[Si:1](C)(Cl)[Cl:3].[CH4:2] (exchange): broken Si1-C2, Cl3-H4; formed Si1-Cl3, C2-H4; ΔE -24.8 ± 0.6 kcal/mol

C[Si](C)(Cl)C[C:1]#[C:2]C.[ClH:3] → C[Si](C)(Cl)C/[CH:1]=[C:2](\C)[Cl:3] (addition): broken Cl3-H4; formed C1-H4, C2-Cl3; ΔE -27.3 ± 0.6 kcal/mol

CCC/C(=C(\C)C#[C:1]C)[OH:2] → CCCC(C(C)=C=[CH:1]C)=[O:2] ([1,5] hydrogen shift): broken O2-H3; formed C1-H3; ΔE -6.9 ± 0.4 kcal/mol

C/C(C#[C:1]C)=[C:2](/O)C[CH2:3]C → CC(=C=[CH:1]C)[C@:2]1(O)C[C@@H:3]1C (rearrangement): broken C3-H4; formed C1-H4, C2-C3; ΔE 16.8 ± 0.4 kcal/mol

C[Si](C)(Cl)[CH2:1]C#[C:2]C.O[CH:4]=[CH2:3] → C[Si](C)(Cl)[CH:1]=C=[C:2](C)[CH:4](O)[CH3:3] (addition): broken C1-H5; formed C2-C4, H5-C3; ΔE -24.6 ± 0.8 kcal/mol

C[Si](C)(Cl)C[C:1]#C[CH3:2].O[CH:4]=[CH2:3] → C[Si](C)(Cl)C[C:1](=C=[CH2:2])[CH2:3][CH2:4]O (addition): broken C2-H5; formed C1-C3, H5-C4; ΔE -17.1 ± 0.8 kcal/mol

C=[CH:3][OH:4].CC#C[CH2:1][Si:2](C)(C)Cl → C=[CH:3][CH2:1]C#CC.C[Si:2](C)(Cl)[OH:4] (exchange): broken C1-Si2, C3-O4; formed C1-C3, Si2-O4; ΔE -30.8 ± 0.8 kcal/mol

CC[CH2:2]N/C=[CH:1]\C → CC[CH-:2]/[NH+]=C\[CH2:1]C ([1,4] hydrogen shift): broken C2-H3; formed C1-H3; ΔE 29.5 ± 0.5 kcal/mol

C/[CH:1]=C\[NH:2][CH2:3][CH2:4]C → C[CH2:1]C=[NH:2].C[CH:4]=[CH2:3] (loss of propene): broken N2-C3, C4-H5; formed C1-H5; ΔE 15.9 ± 0.5 kcal/mol

C/C=C\[NH:1][CH2:2][CH2:3]C → C/C=C\[NH:1][CH:3](C)[CH3:2] (rearrangement): broken N1-C2, C3-H4; formed N1-C3, C2-H4; ΔE -2.4 ± 0.5 kcal/mol

C/N=[C:1]1\[O:2][C@H:3]2C[C@@H:4]12 → CN=[C:1]=[CH:4]C[CH:3]=[O:2] (rearrangement): broken C1-O2, C3-C4; ΔE -13.3 ± 0.5 kcal/mol

N[C@H]1C[C@@H:1]([PH2:2])[N:3]1N → NC(C[CH:1]=[PH:2])[NH:3]N (rearrangement): broken C1-N3, P2-H4; formed N3-H4; ΔE -2.4 ± 0.5 kcal/mol

N[C@H:1]1[CH2:2][C@@H:3](P)[N:4]1N → N/[N:4]=[CH:3]/P.N[CH:1]=[CH2:2] (retro-[2+2] cycloaddition): broken C1-N4, C2-C3; ΔE 13.0 ± 0.5 kcal/mol

CC(=[C:3](C)C[CH:2]=[CH2:1])[CH3:4] → CC([C@@:3]1(C)C[C@H:2]1[CH3:1])=[CH2:4] (rearrangement): broken C4-H5; formed C1-H5, C2-C3; ΔE 3.4 ± 0.3 kcal/mol

CC([CH2:3][CH:2]=[CH2:1])=[C:4](C)C → CC(=[CH2:3])[CH:4](C)C.[CH:1]#[CH:2] (loss of acetylene): broken C1-H5, C2-C3; formed C4-H5; ΔE 38.4 ± 0.3 kcal/mol

C=[CH:1]C[C:2](C)=[C:3](C)C → C=[C:1]1C[C:2]1(C)[CH:3](C)C (rearrangement): broken C1-H4; formed C1-C2, C3-H4; ΔE 14.9 ± 0.3 kcal/mol

CP(C)C[Si:1](C)(Cl)[CH3:2].[ClH:3] → CP(C)C[Si:1](C)(Cl)[Cl:3].[CH4:2] (exchange): broken Si1-C2, Cl3-H4; formed Si1-Cl3, C2-H4; ΔE -25.8 ± 0.6 kcal/mol

CP(C)[CH2:1][Si:2](C)(C)[Cl:3].[ClH:4] → CP(C)[CH:1]([Si:2](C)(C)[Cl:4])[Cl:3].[H:5][H:6] (exchange): broken C1-H5, Si2-Cl3, Cl4-H6; formed C1-Cl3, Si2-Cl4, H5-H6; ΔE 19.9 ± 0.6 kcal/mol

CC(=O)[OH:3].CCC[Si:1](C)(C)[Cl:2] → CCC[Si:1](C)(C)[O:3]C(C)=O.[ClH:2] (exchange): broken Si1-Cl2, O3-H4; formed Si1-O3, Cl2-H4; ΔE 3.1 ± 0.8 kcal/mol

CC(=O)[OH:3].CCC[Si:1](C)(Cl)[CH3:2] → CCC[Si:1](C)(Cl)[O:3]C(C)=O.[CH4:2] (exchange): broken Si1-C2, O3-H4; formed Si1-O3, C2-H4; ΔE -24.5 ± 0.8 kcal/mol

CCC[Si](C)(Cl)[CH3:1].C[C:2](O)=[O:3] → CCC[Si](C)(Cl)[CH2:1][C:2](C)(O)[OH:3] (addition): broken C1-H4; formed C1-C2, H4-O3; ΔE 3.3 ± 0.8 kcal/mol